Computed reactions, easiest found (gas phase, no zero-point energy; reactants and products apart; closed-shell steps only; ±0.8 kcal/mol)

reactant: C=C1OC1(C)SC#CO
product: C=C(C(C)=O)C(O)=C=S
reaction energy: -52 kcal/mol
barrier: 46 kcal/mol

reactant: C=C1OC1(C)SC#CO
product: C=C(SC#CO)C(C)=O
reaction energy: -30 kcal/mol
barrier: 51 kcal/mol

reactant: C=C1OC1(C)SC#CO
product: C=C1OC1(C)[S+]=C=C[O-]
reaction energy: +10 kcal/mol
barrier: 57 kcal/mol

* * *

reactant: CC#CNC(N)SC
product: CC=C=N.CSC=N
reaction energy: +1 kcal/mol
barrier: 36 kcal/mol

reactant: CC#CNC(N)SC
product: CC#C/N=C/SC.N
reaction energy: +7 kcal/mol
barrier: 47 kcal/mol

reactant: CC#CNC(N)SC
product: CC=C=NC(N)SC
reaction energy: -11 kcal/mol
barrier: 74 kcal/mol

* * *

reactant: COP(OC)OCCC(C)=O
product: COP(OC)OC/C=C(\C)O
reaction energy: +12 kcal/mol
barrier: 66 kcal/mol

reactant: COP(OC)OCCC(C)=O
product: C=C(O)CCOP(OC)OC
reaction energy: +12 kcal/mol
barrier: 69 kcal/mol

reactant: COP(OC)OCCC(C)=O
product: CC(=O)CC=O.COPOC
reaction energy: +39 kcal/mol
barrier: 71 kcal/mol

reactant: COP(OC)OCCC(C)=O
product: C=O.COPOCCC(C)=O
reaction energy: +43 kcal/mol
barrier: 71 kcal/mol

reactant: COP(OC)OCCC(C)=O
product: C=COP(OC)OC.CC=O
reaction energy: +29 kcal/mol
barrier: 80 kcal/mol

reactant: COP(OC)OCCC(C)=O
product: C.COP(OC)OCC=C=O
reaction energy: +27 kcal/mol
barrier: 91 kcal/mol

* * *

reactant: CN1OC1(N)F.N=CCN(O)Br
product: CN1O[C@]1(F)N[C@H](N)CN(O)Br
reaction energy: -15 kcal/mol
barrier: 43 kcal/mol

reactant: CN1OC1(N)F.N=CCN(O)Br
product: CN(O)Br.CN1OC1(F)NC=N
reaction energy: -2 kcal/mol
barrier: 108 kcal/mol